Calculated reaction path (gas phase, electronic energies; ±0.5 kcal/mol)

CC1=C(C(C)C)CCO1 → C/C=C(\C(C)=O)C(C)C

23
reactant, positions in Å
C -1.076 1.575 1.832
C -0.708 0.236 1.311
C -0.113 -0.152 0.179
C 0.386 0.700 -0.946
C 1.897 0.548 -1.131
C -0.340 0.372 -2.251
C -0.102 -1.665 0.154
C -0.447 -1.980 1.610
O -1.084 -0.801 2.135
H -0.569 1.767 2.778
H -2.149 1.615 2.021
H -0.815 2.358 1.125
H 0.181 1.743 -0.698
H 2.431 0.816 -0.221
H 2.254 1.183 -1.942
H 2.151 -0.483 -1.382
H -0.013 1.036 -3.051
H -0.128 -0.652 -2.563
H -1.419 0.473 -2.137
H -0.852 -2.052 -0.541
H 0.861 -2.090 -0.128
H -1.129 -2.815 1.740
H 0.459 -2.157 2.193

23
transition state, 71 kcal/mol above the reactant
C -0.993 1.702 1.759
C -0.652 0.250 1.511
C -0.078 -0.176 0.285
C 0.368 0.694 -0.860
C 1.879 0.578 -1.077
C -0.368 0.377 -2.163
C -0.327 -1.569 0.096
C -0.332 -2.365 1.279
O -1.018 -0.545 2.423
H -0.485 2.026 2.665
H -2.064 1.768 1.944
H -0.727 2.372 0.948
H 0.157 1.733 -0.610
H 2.424 0.854 -0.175
H 2.211 1.221 -1.894
H 2.146 -0.450 -1.331
H -0.062 1.063 -2.953
H -0.139 -0.633 -2.508
H -1.447 0.457 -2.038
H -0.885 -1.935 -0.761
H 0.591 -2.411 0.160
H -0.911 -3.278 1.340
H 0.389 -2.158 2.048

23
product, 1 kcal/mol relative to the reactant
C -0.143 1.741 1.883
C -0.436 0.279 1.630
C -0.196 -0.270 0.263
C -0.152 0.696 -0.911
C 1.288 0.993 -1.334
C -0.961 0.198 -2.106
C 0.029 -1.583 0.089
C 0.079 -2.663 1.123
O -0.865 -0.416 2.534
H -0.052 1.891 2.955
H -0.973 2.350 1.519
H 0.759 2.075 1.374
H -0.605 1.634 -0.588
H 1.885 1.361 -0.500
H 1.313 1.738 -2.129
H 1.760 0.082 -1.704
H -1.001 0.965 -2.878
H -0.509 -0.689 -2.550
H -1.980 -0.053 -1.814
H 0.213 -1.912 -0.930
H 0.701 -3.486 0.775
H -0.922 -3.054 1.310
H 0.449 -2.301 2.077

Changing bonds at start, saddle and product (Å; atoms numbered as listed): C7-H21 1.09, 1.25, 2.13; C8-O9 1.44, 2.26, 2.82; C8-H21 2.18, 1.45, 1.09